Lowest calculated barriers found (electronic energies, gas phase; relative to separate molecules; products apart, ions in contact; closed-shell steps only)

reaction, barrier, reaction energy (kcal/mol)
C#CCC(=O)CCC(=O)NC(C)=O>>C#CCC1=CCC(O)(NC(C)=O)O1  42.9 ± 0.9  +8.3 ± 0.9
C#CCC(=O)CCC(=O)NC(C)=O>>C#CCC1(O)CC=C(NC(C)=O)O1  48.9 ± 0.9  +10.9 ± 0.9
C#CCC(=O)CCC(=O)NC(C)=O>>C#CCC1(O)CCC(=O)N1C(C)=O  51.3 ± 0.9  -12.1 ± 0.9
C#CCC(=O)CCC(=O)NC(C)=O>>CC(=O)NC1(O)C=C=CC(=O)CC1  52.4 ± 0.9  +6.0 ± 0.9
C#CCC(=O)CCC(=O)NC(C)=O>>C#CCC(=O)CCC(=O)NC(=C)O  67.8 ± 0.9  +13.0 ± 0.9
C#CCC(=O)CCC(=O)NC(C)=O>>CC(=O)NC(=O)CCC1C=C=CO1  68.9 ± 0.9  +43.0 ± 0.9
C#CCC(=O)CCC(=O)NC(C)=O>>C#CCC(=O)CC.CC(=O)N=C=O  84.0 ± 0.9  +16.5 ± 0.9
CS(=O)C(=O)CCC(=O)C(N)=O>>CSO.NC(=O)C1=CCC(=O)O1  32.5 ± 0.9  +3.3 ± 0.8
CS(=O)C(=O)CCC(=O)C(N)=O>>CS(=O)C1=CCC(O)(C(N)=O)O1  48.7 ± 0.8  +10.7 ± 0.8
CS(=O)C(=O)CCC(=O)C(N)=O>>CS(=O)C(=O)CCC(=O)C(=N)O  51.4 ± 0.8  +14.4 ± 0.8
CS(=O)C(=O)CCC(=O)C(N)=O>>CS(=O)C(=O)CCC1(O)NC1=O  58.6 ± 0.8  +45.5 ± 0.8
CS(=O)C(=O)CCC(=O)C(N)=O>>CS(=O)C(=O)CCC=O.N=C=O  101.3 ± 0.8  +20.2 ± 0.8
C=C=C1CC(C)(BC)C1=O>>C=C1B(C)C2(C)CC1=C2O  87.8 ± 0.8  +38.3 ± 0.7
O=Cc1cccc(CCl)c1>>O=CC1=C/C(=C\Cl)C=CC1  97.7 ± 0.7  +27.3 ± 0.7
NCC(=O)CCC(=O)c1ccc(F)cc1>>NCC1(O)CC=C(c2ccc(F)cc2)O1  46.6 ± 1.1  +6.8 ± 1.1
NCC(=O)CCC(=O)c1ccc(F)cc1>>C=N.O=CCCC(=O)c1ccc(F)cc1  100.0 ± 2.3  +29.7 ± 1.1
C/C(S)=C(/CCl)C(C)(C)C>>C=C(C(C)=S)C(C)(C)C.Cl  23.0 ± 0.7  +11.9 ± 0.7
C/C(S)=C(/CCl)C(C)(C)C>>CC(=S)C(CCl)C(C)(C)C  50.6 ± 0.7  -7.1 ± 0.7
C/C(S)=C(/CCl)C(C)(C)C>>C.C=C(S)C(CCl)=C(C)C  77.1 ± 0.7  +14.7 ± 0.7
C/C(S)=C(/CCl)C(C)(C)C>>CC1(C)[C@](C)(CCl)[C@]1(C)S  85.5 ± 2.1  +2.6 ± 0.7
NC1=C(CCl)C(F)OCO1>>C=O.NC(=O)/C(=C\F)CCl  43.2 ± 0.7  +18.7 ± 0.7
NC1=C(CCl)C(F)OCO1>>N=C=C(CCl)C(F)OCO  68.6 ± 0.7  +28.7 ± 0.7
NC1=C(CCl)C(F)OCO1>>[NH-]C1=C(CCl)C(F)OC[OH+]1  70.8 ± 0.7  +61.9 ± 0.7
NC1=C(CCl)C(F)OCO1>>N=C1OCOC(F)/C1=C/Cl.[H][H]  78.8 ± 0.7  +42.2 ± 0.7
C#CCN.NN>>C=C(CN)NN  67.5 ± 0.4  -39.3 ± 0.4
CC(C)(C)/[O+]=C/CCl>>CC(C)C/[O+]=C/CCl  31.0 ± 0.6  +8.8 ± 0.6
CC(C)(C)/[O+]=C/CCl>>CC(C)(C)OC[CH+]Cl  39.8 ± 0.6  +39.2 ± 0.6
CC(C)(C)/[O+]=C/CCl>>CC(C)=[O+]C(C)CCl  52.5 ± 0.6  -14.1 ± 0.6
CC(C)(C)/[O+]=C/CCl>>CC(C)(C)[OH+]/C=C/Cl  70.3 ± 0.6  +16.1 ± 0.6
BrOC1=CN1.N#CC1=C(S)C1>>N#C[C@@]1([C@H]2N[C@@H]2OBr)CC1=S  9.0 ± 0.8  -82.3 ± 0.8
CCC1=C=NC=C(O)C1S>>CCC1=C=[N+]=CC(O)=C1.[SH-]  16.5 ± 2.2  +11.5 ± 2.1
CCC1=C=NC=C(O)C1S>>CCC1[C]N=CC(O)=C1S  46.0 ± 0.7  +8.9 ± 2.1
CCC1=C=NC=C(O)C1S>>CC[C@@]12C#[N+][CH-][C@@H](O)[C@@H]1S2  49.2 ± 0.7  +9.2 ± 0.7
CCC1=C=NC=C(O)C1S>>CCC(=C=N/C=C/O)C=S  62.7 ± 0.7  -19.6 ± 0.7
CCC1=C=NC=C(O)C1S>>CCC1=C=NCC(=O)C1S  63.2 ± 0.7  -11.2 ± 0.7
CCC1=C=NC=C(O)C1S>>CC[C@@H]1C#[N+]C=C([O-])[C@H]1S  70.9 ± 0.8  +2.7 ± 0.7
CCC1=C=NC=C(O)C1S>>CC[C@@H]1C2=N[C@@H]2C(=O)[C@@H]1S  78.8 ± 0.7  -7.8 ± 0.7
C#Cc1ccco1.c1ccoc1>>C#CC1=C[C@@H]2[C@H](O1)[C@H]1C=C[C@@H]2O1  31.0 ± 0.5  +2.5 ± 0.5
C#Cc1ccco1.c1ccoc1>>C#C[C@@]12C=C[C@@H](O1)[C@@H]1C=CO[C@@H]12  32.4 ± 0.5  +6.0 ± 0.5
C#Cc1ccco1.c1ccoc1>>C#C[C@@]12C=C[C@@H](O1)[C@H]1C=CO[C@H]12  33.1 ± 0.5  +5.5 ± 0.5
C#Cc1ccco1.c1ccoc1>>C(#CC1C=CCO1)c1ccco1  45.3 ± 0.5  -3.9 ± 0.5
C#Cc1ccco1.c1ccoc1>>C#Cc1ccc(C2C=CCO2)o1  51.1 ± 0.5  -5.2 ± 0.5
C#Cc1ccco1.c1ccoc1>>C#C[C@@H]1C=C[C@@H](c2ccoc2)O1  57.1 ± 0.5  -0.2 ± 0.5
C#Cc1ccco1.c1ccoc1>>C#Cc1cc(C2C=CCO2)co1  57.5 ± 0.5  -3.8 ± 0.5
C#Cc1ccco1.c1ccoc1>>C(=Cc1ccoc1)=C1CC=CO1  58.1 ± 0.5  -9.1 ± 0.5
C#Cc1ccco1.c1ccoc1>>C#CC1(c2ccoc2)C=CCO1  60.3 ± 0.5  +0.1 ± 0.5
C#Cc1ccco1.c1ccoc1>>C=C=C1OC=CC1c1ccco1  64.8 ± 0.6  -6.4 ± 0.5
C#Cc1ccco1.c1ccoc1>>C=C=C1OC=CC1c1ccoc1  69.6 ± 0.5  -5.1 ± 0.5
C#Cc1ccco1.c1ccoc1>>C=C(c1ccco1)c1ccco1  77.5 ± 0.5  -44.5 ± 0.5